Lowest calculated barriers found (electronic energies, gas phase; products apart)

Reactions of OC1=CCCN1O

| product | barrier (kcal/mol) | reaction energy (kcal/mol) | kind |
|---|---|---|---|
| O.OC1=NCC=C1 | 40.9 ± 2.1 | -36.2 ± 0.5 | loss of water |
| OC1=NCCC1O | 45.2 ± 2.1 | -43.6 ± 0.5 | [1,3] shift of a group |
| OC12CCCN1O2 | 57.5 ± 0.5 | -4.5 ± 0.5 |  |
| O=C1CCCN1O | 57.5 ± 0.5 | -22.6 ± 0.5 | [1,3] hydrogen shift |